Computed reactions and their energies (gas phase, electronic energies; products apart; machine-learned potential, ±0.6 kcal/mol)

CC1(C)COC(N)C1=S

| product | reaction energy (kcal/mol) |
|---|---|
| CC1(C)CO[C@@H]2N[C@@]21S | 18 |
| CC(C)(CO)C(=S)C=N | 13 |
| CC(C)(C=S)COC=N | 9 |

CSC1(C#N)COC1

| product | reaction energy (kcal/mol) |
|---|---|
| C=C(C#N)SC.C=O | 7 |
| C=S.N=C=C1COC1 | 55 |
| [C]1NCSC12COC2 | 33 |